Calculated relative energies of isomers, kcal/mol (gas phase, no zero-point energy; best shapes found)

isomer,energy
CC(=O)OB(N)CO,0.0
CC(=O)[B-]1(CO)[NH2+]O1,87.7 ± 0.6
C=C(O)[B-]1(CO)[NH2+]O1,95.3 ± 0.6
CC1(O)OC[B-]12[NH2+]O2,103.7 ± 0.6

isomer,energy
CCCOC(C)=O,0.0
CC1(O)CCCO1,7.4 ± 0.3
CC(=O)CCCO,11.6 ± 0.3
C[C@H]1CO[C@@]1(C)O,24.1 ± 0.3
C=C(O)OCCC,25.8 ± 0.3

isomer,energy
C#C[C@H](CO)[C@H](O)C=O,0.0
COC=C=C(C=O)CO,5.1 ± 0.4
OC1COCC2=C1CO2,6.3 ± 0.4
O=CCOCC#CCO,15.7 ± 0.4
OCC1=C=COCC1O,23.1 ± 0.4

isomer,energy
C[C@H]1C[C@@H]1[C@H]1N=CC(=O)S1,0.0
C[C@H]1C[C@@H]1c1[nH+]cc([O-])s1,8.8 ± 0.7
C[C@H]1C[C@@H]1/C=N/[C@@H]1SC1=O,26.7 ± 0.7
C[C@H]1C[C@@H]1/C(S)=N/C=C=O,28.5 ± 0.7